Calculated reaction path (gas phase, no zero-point energy; ±3 kJ/mol)

CNOC(C)(O)CBr → CC(=O)CBr.CNO

18
reactant, positions in Å
C 0.7 -2.4 -0.8
N 0.0 -1.6 0.2
O -0.4 -0.4 -0.6
C -0.4 0.7 0.3
C -0.7 1.9 -0.6
O -1.4 0.6 1.3
C 0.9 0.9 1.1
Br 2.5 0.9 0.0
H 0.9 -3.4 -0.3
H 0.1 -2.6 -1.7
H 1.6 -1.9 -1.1
H -0.9 -2.0 0.4
H -1.6 1.7 -1.2
H 0.1 2.0 -1.4
H -0.8 2.8 -0.0
H -2.3 0.7 0.8
H 0.8 1.8 1.7
H 1.0 0.0 1.8

18
transition state, 194 kJ/mol above the reactant
C 0.5 -2.2 -1.0
N -0.1 -1.6 0.2
O -0.8 -0.5 -0.2
C -0.5 1.0 0.5
C -0.5 2.0 -0.7
O -1.6 1.0 1.2
C 0.8 0.9 1.3
Br 2.4 0.8 0.3
H 1.0 -3.1 -0.6
H -0.2 -2.5 -1.7
H 1.3 -1.5 -1.4
H -0.8 -2.3 0.6
H -1.4 1.9 -1.2
H 0.4 1.8 -1.4
H -0.4 3.0 -0.3
H -1.6 -0.1 0.6
H 0.8 1.7 2.0
H 0.7 -0.0 1.9

18
product, 25 kJ/mol relative to the reactant
C 0.5 -2.8 -0.6
N -0.4 -2.2 0.4
O -1.6 -1.8 -0.2
C -0.4 1.6 0.1
C -0.2 3.1 -0.3
O -1.4 1.0 -0.2
C 0.7 0.9 0.8
Br 2.3 1.0 -0.2
H 1.4 -3.2 -0.0
H -0.0 -3.6 -1.1
H 0.8 -2.0 -1.3
H -0.6 -2.9 1.1
H -1.2 3.6 -0.4
H 0.3 3.1 -1.3
H 0.4 3.6 0.4
H -1.6 -0.9 -0.1
H 0.9 1.5 1.8
H 0.4 -0.1 1.0

Changing bonds at start, saddle and product (Å; atoms numbered as listed): O3-C4 1.41, 1.77, 3.68; O6-H16 0.96, 1.28, 1.92; O3-H16 2.58, 1.18, 0.97


C=CC(=O)/C(SN)=C(/C)O → C=C/C(O)=C(\SN)C(C)=O ([1,5] hydrogen shift)

19
reactant, positions in Å
C -0.9 -0.9 3.2
C -1.0 -0.3 2.0
C -0.1 -0.8 0.9
O 0.7 -1.8 1.1
C -0.1 -0.2 -0.4
S -1.2 1.2 -0.7
N -0.2 2.5 -0.2
C 0.7 -0.6 -1.4
C 0.8 -0.0 -2.8
O 1.5 -1.6 -1.2
H -1.5 -0.6 4.0
H -0.2 -1.7 3.4
H -1.7 0.4 1.8
H -0.7 3.0 0.6
H -0.1 3.2 -1.0
H 0.8 -0.9 -3.5
H 1.8 0.5 -2.8
H 0.0 0.6 -3.0
H 1.4 -1.9 -0.2

19
transition state, 8 kJ/mol above the reactant
C 0.4 -2.1 2.7
C 0.6 -1.0 1.9
C 0.3 -1.1 0.5
O -0.1 -2.2 0.0
C 0.3 0.1 -0.3
S 0.7 1.6 0.3
N -0.8 2.2 0.8
C -0.0 -0.1 -1.7
C -0.0 1.0 -2.7
O -0.3 -1.3 -2.1
H 0.1 -3.0 2.3
H 0.6 -2.0 3.8
H 0.9 -0.1 2.3
H -1.0 3.1 0.3
H -0.8 2.4 1.8
H 0.3 1.9 -2.3
H -1.1 1.1 -3.1
H 0.6 0.6 -3.6
H -0.2 -2.0 -1.1

19
product, -8 kJ/mol relative to the reactant
C 0.7 -2.2 2.7
C 0.5 -1.0 2.0
C 0.3 -1.1 0.6
O 0.1 -2.3 0.1
C 0.2 0.0 -0.2
S 0.6 1.6 0.4
N -1.0 2.3 0.3
C -0.0 -0.2 -1.7
C -0.1 1.0 -2.6
O -0.2 -1.3 -2.2
H 0.6 -3.1 2.3
H 0.9 -2.1 3.8
H 0.6 -0.1 2.5
H -0.9 3.2 -0.2
H -1.3 2.5 1.3
H 0.8 1.6 -2.5
H -0.9 1.7 -2.3
H -0.2 0.7 -3.6
H -0.0 -2.2 -0.9

Changing bonds at start, saddle and product (Å; atoms numbered as listed): O10-H19 1.01, 1.19, 1.57; O4-H19 1.54, 1.20, 1.00